Calculated relative energies of isomers, kcal/mol (gas phase, no zero-point energy; best shapes found; machine-learned potential)

| isomer | energy |
|---|---|
| C[C@H]1C[C@H](F)NN1 | 0.0 |
| C[C@@H]1NNC[C@H]1F | 5.9 ± 0.5 |
| CC(C)N/N=C\F | 8.4 ± 0.5 |

| isomer | energy |
|---|---|
| C=CC(=O)CSP | 0.0 |
| OC/C=C1/CSP1 | 7.4 ± 0.5 |
| PSCC1=CCO1 | 27.1 ± 0.5 |

| isomer | energy |
|---|---|
| CO[C@]1(C)C=C[C@H](C)C1 | 0.0 |
| CCC1=CC(C)(OC)C1 | 21.7 ± 0.4 |
| CC=C=CC(C)(C)OC | 26.5 ± 0.4 |

| isomer | energy |
|---|---|
| C[C@]12CC[Si@H](C[C@H]1Cl)C2 | 0.0 |
| CC[Si@H]1C=C(C)[C@H](Cl)C1 | 5.9 ± 0.6 |
| CC[Si@@H]1C=C[C@@](C)(Cl)C1 | 7.0 ± 0.6 |
| CC[Si@@H]1CC=C(C)[C@H]1Cl | 8.2 ± 0.6 |

| isomer | energy |
|---|---|
| NOC[C@H]1CN2CN[C@H](C2)O1 | 0.0 |
| C=C(CON)OC1CNCN1 | 4.6 ± 0.8 |
| C=NC(CN)OC(=C)CON | 14.1 ± 0.8 |
| C=C(CON)O/C=C\NCN | 17.1 ± 0.8 |

| isomer | energy |
|---|---|
| C[C@H](O)C[C@@H]1S[C@H]1C | 0.0 |
| C/C=C(\S)CC(C)O | 3.7 ± 0.6 |
| C[C@H](O)/C=C/[C@H](C)S | 5.2 ± 0.6 |
| C[C@@H](C=S)C[C@H](C)O | 5.2 ± 0.6 |
| C=C[C@@H](S)C[C@H](C)O | 7.1 ± 0.6 |

| isomer | energy |
|---|---|
| C=C1CC(SN)=C1C | 0.0 |
| C=C=C(C)C(=C)SN | 7.0 ± 0.6 |
| C#C/C(C)=C(/C)SN | 7.8 ± 0.6 |

| isomer | energy |
|---|---|
| CCC(=P)C(C)CS | 0.0 |
| CCC(P)(C=S)CC | 1.2 ± 0.6 |
| CC[C@@]1(P)[C@@H](C)[C@H]1S | 7.3 ± 0.6 |

| isomer | energy |
|---|---|
| NCSc1cc[nH]c1Cl | 0.0 |
| NCSC1=CC=NC1Cl | 13.9 ± 0.6 |
| NCSC1C=CN=C1Cl | 16.4 ± 0.6 |
| NCSC1(Cl)C=CN=C1 | 22.0 ± 0.6 |

| isomer | energy |
|---|---|
| N#C[C@H]1CC[C@@H](CO)C1 | 0.0 |
| N=C1[C@@H]2C[C@H](CO)[C@H]1C2 | 30.8 ± 0.6 |
| C=CC(CO)CC=C=N | 45.3 ± 0.6 |